COCC(=O)SC with 5 partners: lowest calculated barriers found (electronic energies, gas phase; relative to separate molecules; ±0.8 kcal/mol)

- methyl vinyl ether → CO/C=C(/OCCOC)SC (barrier 54 kcal/mol, reaction energy 10 kcal/mol)
- acetic acid → COCC(O)(OC(C)=O)SC (barrier 17 kcal/mol, reaction energy 3 kcal/mol)
- hydrogen fluoride → COCC(O)(F)SC (barrier 36 kcal/mol, reaction energy 1 kcal/mol)
- hydroxylamine → COCC(O)(NO)SC (barrier 30 kcal/mol, reaction energy -6 kcal/mol)
- nitrone → COCC(=O)ON(C)CSC (barrier 23 kcal/mol, reaction energy -16 kcal/mol)